Easiest reactions found, calculated (electronic energies, gas phase; products apart; closed-shell steps only; ±0.6 kcal/mol)

{
  "reactant": "COCCC(OC(C)=O)c1ccc(F)cc1",
  "reactions_kcal_mol": [
    {
      "product": "COCC/C=C1/C=CC(F)=CC1OC(C)=O",
      "reaction_energy": 29.5,
      "barrier": 58.4,
      "type": "[3,3] sigmatropic shift"
    }
  ]
}

{
  "reactant": "CC(=O)OC(C)C(F)F",
  "reactions_kcal_mol": [
    {
      "product": "C=CC(F)F.CC(=O)O",
      "reaction_energy": 18.2,
      "barrier": 55.6,
      "type": "loss of acetic acid"
    },
    {
      "product": "CC(=O)O/C(C)=C\\F.F",
      "reaction_energy": 23.9,
      "barrier": 74.8,
      "type": "loss of hydrogen fluoride"
    },
    {
      "product": "C=C=O.CC(O)C(F)F",
      "reaction_energy": 38.3,
      "barrier": 77.5,
      "type": "loss of ketene"
    },
    {
      "product": "CC(=O)O/C(C)=C/F.F",
      "reaction_energy": 24.0,
      "barrier": 78.1,
      "type": "loss of hydrogen fluoride"
    },
    {
      "product": "CC(=O)C(F)F.C[C]O",
      "reaction_energy": 82.1,
      "barrier": 96.8
    }
  ]
}